Calculated relative energies of isomers, eV (gas phase, electronic energies; best shapes found)

NCOC(=O)OCc1ccco1  0.00
NCOC(=O)O/C=C1\C=CCO1  0.75 ± 0.04
NCOC(=O)OCC=C=CC=O  1.33 ± 0.04
NCOC(=O)OCC#CCC=O  1.52 ± 0.04

---

C=C1C=C1CNS  0.00
C=C1CC12CN2S  0.11 ± 0.02
CC1=C(CN=S)C1  0.16 ± 0.09

---

NC[C@@H]1C(=S)CSC[C@H]1O  0.00
NC[C@@H]1[C@H](S)[C@H]2O[C@@H]1CS2  0.00
NC[C@@H]1C(S)=CSC[C@H]1O  0.02 ± 0.03
CS/C=C(/S)C(C=O)CN  0.61 ± 0.03
NC[C@H]1[C@H]2CSC[C@]1(S)O2  0.64 ± 0.03
NC[C@H]1[C@H](O)[C@@H]2SC[C@]12S  0.87 ± 0.03
NCCC(O)CSC=C=S  1.01 ± 0.03
NCC1C(S)[CH-][S+]2CC1O2  2.26 ± 0.03

---

C#C/N=C(/CNS)C(=C)Cl  0.00
SNCC1=C(Cl)CC=C=N1  0.08 ± 0.03
C#C[N-]C(/C=[NH+]/S)=C(/C)Cl  0.92 ± 0.09
C#C[N-]/C(CN=[SH+])=C(/C)Cl  1.48 ± 0.09